Calculated relative energies of isomers, kJ/mol (gas phase, no zero-point energy; best shapes found; machine-learned potential, ±2 kJ/mol)

CCC1C(=O)C(CF)=C1C  0
CC/C=C(\C)C(=C=O)CF  12
CC[C@@H]1[C@]2(C)C(=O)[C@]12CF  98
C/C=C\C1(C)C(O)=C1CF  194

NC1COC(=S)S1  0
NC(=S)COC=S  19
COC(=S)SC=N  73
N=CCOC(=S)S  74
N/C=C/OC(=S)S  84
[NH2+]=CCOC(=S)[S-]  150

O=C1[C@H](C(F)(F)F)C[C@H]2CC[C@@H]12  0
C=CCCCC(=C=O)C(F)(F)F  83
O=C=C(CC1CCC1)C(F)(F)F  94
O=CC1(C(F)(F)F)CC12CCC2  103

N#CCC(=C=O)C=O  0
O=CC1=CC=NC1=O  16
N#CC1OC=C1C=O  133
N#C/C=C1\C(=O)C1O  210